Isomers, calculated energies in kJ/mol (electronic energies, gas phase; best shapes found; from a machine-learned potential)

| isomer | energy |
|---|---|
| B1S[C@H]2SC[C@@H]3CSC1=C32 | 0 |
| C=C1CS[C@@H]2SBC(=S)[C@@H]12 | 60 ± 3 |
| C=C(C)C1C(=S)BSC1=S | 65 ± 3 |

---

| isomer | energy |
|---|---|
| N=C(CN)NC(=O)Cl | 0 |
| NC/C(N)=N\C(=O)Cl | 4 ± 2 |
| N/C=C(N)/N=C(\O)Cl | 94 ± 2 |

---

| isomer | energy |
|---|---|
| C=C(C=O)CCl | 0 |
| O=CC/C=C\Cl | 14 ± 2 |
| C#CC(O)CCl | 114 ± 2 |
| OC1C/C1=C\Cl | 139 ± 2 |

---

| isomer | energy |
|---|---|
| CCN(OC(C)O)[SiH2]C | 0 |
| CCN(C[SiH3])OC(C)O | 101 ± 3 |
| CC[NH+](C[SiH2-])OC(C)O | 282 ± 3 |

---

| isomer | energy |
|---|---|
| OCCC(S)OC=S | 0 |
| OCCC(=S)C(O)S | 5 ± 2 |
| OCCC(O)(S)C=S | 18 ± 2 |
| OCC[C@@]1(S)O[C@@H]1S | 69 ± 2 |

---

| isomer | energy |
|---|---|
| C=C1C=C(F)C(O)=N1 | 0 |
| CC1=C=C(F)C(=O)N1 | 191 ± 9 |
| CC1=C=C(F)C(O)=N1 | 285 ± 9 |

---

| isomer | energy |
|---|---|
| CO/C(C=S)=N/CO | 0 |
| CO/C(C=S)=N\CO | 25 ± 2 |
| COC12[CH-][S+]1N2CO | 74 ± 2 |

---

| isomer | energy |
|---|---|
| CC/C(C)=N\C(C)=C/C#N | 0 |
| CC1=CC(=N)[C@@]2(C)[C@H](C)N12 | 52 ± 3 |
| C/C=C(C)/N=C(/C)C=C=N | 113 ± 3 |
| C=C(C=C=N)N/C(C)=C/C | 144 ± 3 |

---

| isomer | energy |
|---|---|
| CC1(Cl)C=CNOC1 | 0 |
| CC1(CCl)C=CNO1 | 10 ± 2 |
| C/C(=C\C=[NH+]/[O-])CCl | 26 ± 2 |
| C/C(=C/C=[NH+]\[O-])CCl | 29 ± 2 |
| CC1(CCl)C[C]NO1 | 91 ± 2 |
| CC1(CCl)C=C[N-][OH+]1 | 174 ± 2 |

---

| isomer | energy |
|---|---|
| C=C(NN=P)C(C)O | 0 |
| C=C(/N=N/P)C(C)O | 21 ± 2 |
| C=C(C(C)O)N1NP1 | 26 ± 2 |
| C=C([N-][NH+]=P)C(C)O | 40 ± 2 |